Lowest calculated barriers found (gas phase, electronic energies; relative to separate molecules; products apart, ions in contact; closed-shell steps only)

reactant: CO/C(C)=C(\O)F
product: COC(C)=C=O.F
barrier: 54.2 ± 0.5 kcal/mol
reaction energy: +17.4 ± 0.5 kcal/mol

reactant: CO/C(C)=C(\O)F
product: COC(C)C(=O)F
barrier: 56.0 ± 0.5 kcal/mol
reaction energy: -22.6 ± 0.5 kcal/mol

reactant: CO/C(C)=C(\O)F
product: CC(=O)C(C)(O)F
barrier: 77.3 ± 0.6 kcal/mol
reaction energy: -32.9 ± 0.5 kcal/mol

reactant: CO/C(C)=C(\O)F
product: C=C=C(O)F.CO
barrier: 82.3 ± 0.5 kcal/mol
reaction energy: +37.1 ± 0.5 kcal/mol

reactant: CC1(N)N=CN1.CN1N/C1=N/F
product: CN1N[C@]1(NF)N1C=N[C@]1(C)N
barrier: 32.4 ± 0.8 kcal/mol
reaction energy: -22.2 ± 0.8 kcal/mol

reactant: C=CC(C)N(CC)OC
product: C=C/C(C)=N\CC.CO
barrier: 57.6 ± 0.6 kcal/mol
reaction energy: -22.9 ± 0.6 kcal/mol

reactant: C=CC(C)N(CC)OC
product: C/C=N/CC.C=COC
barrier: 66.4 ± 2.1 kcal/mol
reaction energy: -17.3 ± 0.6 kcal/mol

reactant: C=CC(C)N(CC)OC
product: C=C/C(C)=N/CC.CO
barrier: 67.0 ± 0.6 kcal/mol
reaction energy: -23.4 ± 0.6 kcal/mol

reactant: C=NCC=C=O.O=NCN1ON1S
product: C=NCCC(=O)ON(CN=O)N=S
barrier: 15.8 ± 0.9 kcal/mol
reaction energy: -76.6 ± 0.9 kcal/mol

reactant: C=C/C(OC)=C(\CF)C(C)S
product: C/C=C(OC)\C(=C/F)C(C)S
barrier: 41.5 ± 0.8 kcal/mol
reaction energy: -1.6 ± 0.8 kcal/mol

reactant: C=C/C(OC)=C(\CF)C(C)S
product: C=C(/C(=C\CF)OC)C(C)S
barrier: 48.0 ± 0.8 kcal/mol
reaction energy: -1.8 ± 0.8 kcal/mol

reactant: C=C/C(OC)=C(\CF)C(C)S
product: C=C[C-]([O+]=C)[C@H](CF)[C@@H](C)S
barrier: 67.0 ± 0.8 kcal/mol
reaction energy: +42.8 ± 2.1 kcal/mol

reactant: NC1=C=NCCB1
product: N#CC(=[NH2+])[BH-]1CC1
barrier: 25.8 ± 0.6 kcal/mol
reaction energy: -20.9 ± 0.5 kcal/mol

reactant: NC1=C=NCCB1
product: N=C1BCCN=C1
barrier: 72.9 ± 0.6 kcal/mol
reaction energy: -23.1 ± 0.5 kcal/mol

reactant: CONC1=C(OC)CC(O)C1
product: CON/C(CC=O)=C(/C)OC
barrier: 85.2 ± 0.8 kcal/mol
reaction energy: +6.0 ± 0.8 kcal/mol

reactant: CCC1NP1.O=C/C(Cl)=N\O
product: CCC1[NH+]=P1.[O-]/C=C(/Cl)NO
barrier: 30.2 ± 2.1 kcal/mol
reaction energy: +26.8 ± 2.2 kcal/mol

reactant: CC1=CC(=O)S1.FC1=NCNC1
product: C[C@]1([C@@]2(F)CNC=N2)CC(=O)S1
barrier: 36.7 ± 0.9 kcal/mol
reaction energy: -42.2 ± 0.8 kcal/mol

reactant: CC1=CC(=O)S1.FC1=NCNC1
product: CC1=CC(O)(N2CNC=C2F)S1
barrier: 50.1 ± 0.8 kcal/mol
reaction energy: +11.2 ± 0.8 kcal/mol

reactant: CC1=CC(=O)S1.FC1=NCNC1
product: C[C@]12C=C(O[C@]3(F)CNCN13)S2
barrier: 57.5 ± 0.8 kcal/mol
reaction energy: +53.8 ± 0.8 kcal/mol

reactant: C=C1N=C(SC)ONS1
product: C=C1N(C(=O)SC)S1=N
barrier: 19.1 ± 0.7 kcal/mol
reaction energy: +5.5 ± 0.6 kcal/mol

reactant: C=C1N=C(SC)ONS1
product: CSC1=NC2(C)SN2O1
barrier: 65.3 ± 0.7 kcal/mol
reaction energy: -6.9 ± 0.6 kcal/mol

reactant: C=C1BCCNC1
product: C=C1[BH2-]CC=[NH+]C1
barrier: 23.8 ± 0.5 kcal/mol
reaction energy: +16.1 ± 0.5 kcal/mol

reactant: C=C1BCCNC1
product: C=C1[BH-]=CC[NH2+]C1
barrier: 44.8 ± 0.5 kcal/mol
reaction energy: +27.7 ± 0.5 kcal/mol

reactant: C=C1BCCNC1
product: BCCNC=C=C
barrier: 46.1 ± 0.5 kcal/mol
reaction energy: +36.8 ± 0.5 kcal/mol

reactant: C=C1BCCNC1
product: CC1=[BH-]CC=[NH+]C1
barrier: 58.5 ± 0.5 kcal/mol
reaction energy: +20.7 ± 0.5 kcal/mol

reactant: C=C1BCCNC1
product: C1CB2CC2CN1
barrier: 71.2 ± 0.5 kcal/mol
reaction energy: +19.0 ± 0.5 kcal/mol

reactant: C=C1BCCNC1
product: CC12BCCN1C2
barrier: 79.5 ± 0.5 kcal/mol
reaction energy: +9.6 ± 0.5 kcal/mol

reactant: C/C=C1/[C@H]([SiH2]Cl)O[C@@]1(O)Cl
product: C/C=C1\C(=O)OC1[SiH2]Cl.Cl
barrier: 17.7 ± 0.7 kcal/mol
reaction energy: -7.4 ± 0.7 kcal/mol

reactant: C/C=C1/[C@H]([SiH2]Cl)O[C@@]1(O)Cl
product: C[C@@H](Cl)C1=C(O)O[C@H]1[SiH2]Cl
barrier: 31.5 ± 0.7 kcal/mol
reaction energy: +4.0 ± 0.7 kcal/mol

reactant: C/C=C1/[C@H]([SiH2]Cl)O[C@@]1(O)Cl
product: C/C=C(\C(=O)Cl)C(O)[SiH2]Cl
barrier: 41.4 ± 0.7 kcal/mol
reaction energy: -17.3 ± 0.7 kcal/mol

reactant: C/C=C1/[C@H]([SiH2]Cl)O[C@@]1(O)Cl
product: C/C=C1/C[Si@@H](Cl)O[C@@]1(O)Cl
barrier: 41.4 ± 0.7 kcal/mol
reaction energy: -60.0 ± 0.7 kcal/mol

reactant: C/C=C1/[C@H]([SiH2]Cl)O[C@@]1(O)Cl
product: C/C=C(\C(=O)O)C(Cl)[SiH2]Cl
barrier: 46.2 ± 0.7 kcal/mol
reaction energy: -36.6 ± 0.7 kcal/mol

reactant: C/C=C1/[C@H]([SiH2]Cl)O[C@@]1(O)Cl
product: CC=C=C[SiH2]Cl.O=C(O)Cl
barrier: 59.9 ± 0.7 kcal/mol
reaction energy: -1.6 ± 0.7 kcal/mol

reactant: C/C=C1/[C@H]([SiH2]Cl)O[C@@]1(O)Cl
product: C/C=C/C(OC(=O)Cl)[SiH2]Cl
barrier: 76.2 ± 0.7 kcal/mol
reaction energy: -21.0 ± 0.7 kcal/mol